Computed reactions, easiest found (gas phase, electronic energies; relative to separate molecules; products apart, ions in contact; ±0.6 kcal/mol)

reaction, barrier, reaction energy (kcal/mol)
CC#C/C=C/O.CCSC1=CS1>>CCS[C@@]12S[C@@H]1C(C)=C=C[C@@H]2O,15,-44
C[C@@H]1C=CC[C@@H](Cl)N1C>>CC1C=CC=CN1C.Cl,23,17
C[C@@H]1C=CC[C@@H](Cl)N1C>>CC1C=CC=C[NH+]1C.[Cl-],68,31